Isomers by computed energy, kJ/mol (gas phase, electronic energies; best shapes found; from a machine-learned potential, ±2 kJ/mol)

| isomer | energy |
|---|---|
| C=CC(=C)/C=C/Cl | 0 |
| C=CC1=CC(Cl)C1 | 18 |
| C/C=C1/C=C(Cl)C1 | 24 |
| ClC/C=C1\C=CC1 | 40 |